Loss of dimethylamine, calculated barrier and reaction energy (electronic energies, gas phase; products apart; closed-shell steps only)

barrier, reaction energy in kJ/mol
- CN(C)OC(CN)CO → CNC.NCC(O)C=O: 350 ± 9, -91 ± 3
- C=CC(O)(F)N(C)C → C=CC(=O)F.CNC: 138 ± 2, +26 ± 2
- C=C1N(C)CC1(C)N(C)C → C=C1CN(C)C1=C.CNC: 291 ± 3, +96 ± 3
- CNCC(O)Cl → CNC.O=CCl: 390 ± 2, +73 ± 2